Easiest reactions found, calculated (gas phase, no zero-point energy; reactants and products apart; closed-shell steps only; from a machine-learned potential)

reaction, barrier, reaction energy (kcal/mol)
CN=C=C=C1SC(C)=C(Cl)S1 >> C/N=C1/C#CSC(C)=C(Cl)S1  49.3 ± 0.8  24.6 ± 0.8
CN=C=C=C1SC(C)=C(Cl)S1 >> C=C1S[C@@]2(C=C=NC)S[C@@]12Cl  74.8 ± 0.8  14.7 ± 0.8
ON1CNN[C@@]1(O)[Si@H]1CS1 >> NNCN(O)C(=O)[SiH]1CS1  34.3 ± 0.7  -9.4 ± 0.8
ON1CNN[C@@]1(O)[Si@H]1CS1 >> O.O=C1NNCN1[SiH]1CS1  39.2 ± 0.7  -68.3 ± 0.7
ON1CNN[C@@]1(O)[Si@H]1CS1 >> O.ON1CNN=C1[SiH]1CS1  58.6 ± 0.7  0.5 ± 0.7
C=CC/N=C/C.C=N[Si](C)(C)Cl >> C=CCN(C=C)CN[Si](C)(C)Cl  23.9 ± 0.8  -19.0 ± 0.8
C=CC/N=C/C.C=N[Si](C)(C)Cl >> C=C/C=N/C(C)N(C)[Si](C)(C)Cl  29.8 ± 0.8  -24.9 ± 0.8
C[C@@H]1CP(Br)[C@@H]1C(=O)F >> CC(/C=P\Br)/C=C(\O)F  65.5 ± 0.6  25.2 ± 0.6
CC1OC1=O.N#COC1OP1 >> C[C@@H]1N=C(O[C@@H]2OP2)OC1=O  7.1 ± 0.8  -62.1 ± 0.8
C=CC1COCN=C1N=S >> C1=NCOC/C=C/CSN=1  20.9 ± 2.1  -12.5 ± 2.1
C=CC1COCN=C1N=S >> C[C@@H]1[C@@H]2COC=N[C@]12N=S  36.2 ± 2.1  -3.5 ± 2.1
C=CC1COCN=C1N=S >> C=C=CCOCN=C=NS  47.4 ± 2.1  17.6 ± 2.1
C#CS/C=C/C.O=CSC#CBr >> C/C=C/S[C]/C=C(/Br)[C]SC=O  20.7 ± 0.9  12.5 ± 2.2
C#CS/C=C/C.O=CSC#CBr >> C/C=C/S/C(=C/C=O)SC#CBr  29.9 ± 0.9  -38.4 ± 0.8
C#CS/C=C/C.O=CSC#CBr >> C#CSC(C=C)/C(=C/Br)SC=O  30.4 ± 0.8  -43.2 ± 0.8
C#CS/C=C/C.O=CSC#CBr >> C#CS[C@@H](C(Br)=C=S)[C@@H](C)C=O  35.5 ± 0.9  -39.2 ± 0.9
C#CS/C=C/C.O=CSC#CBr >> C#CS[C@@H](C=C)[C@H](O)SC#CBr  35.6 ± 0.9  -8.8 ± 0.8
CC/C=C(\F)CCCl >> C=C/C(F)=C/CC.Cl  62.8 ± 0.6  15.8 ± 0.6
CC/C=C(\F)CCCl >> CCC=C=CCCl.F  73.6 ± 0.6  26.9 ± 0.6
C=C=N/C(C=C)=C/O >> C=C=N/C(C=O)=C/C  24.4 ± 0.6  -8.7 ± 0.6
C=C=N/C(C=C)=C/O >> N#CCCC=C=CO  30.6 ± 0.6  -13.7 ± 0.6
C=C=N/C(C=C)=C/O >> C=CC#CO.CC#N  60.8 ± 0.6  14.2 ± 0.6
C=C=N/C(C=C)=C/O >> C=CC1(C=O)N=C1C  63.6 ± 0.6  -4.6 ± 0.6
ONC([SiH3])OOPBr >> ONC(O[SiH3])OPBr  13.8 ± 0.6  -90.1 ± 0.6
ONC([SiH3])OOPBr >> O=[PH](Br)OC([SiH3])NO  14.0 ± 2.1  -91.7 ± 0.6
C=C(F)C(=C)C(C)C >> CC(C)C1=C(F)CC1  45.2 ± 0.6  7.5 ± 0.6
C=C(F)C(=C)C(C)C >> C#CC(=C)C(C)C.F  74.0 ± 0.6  26.4 ± 0.6
C=C(F)C(=C)C(C)C >> C=C=C(C)F.C=CC  76.2 ± 0.6  42.0 ± 0.6
C=C(F)C(=C)C(C)C >> C=C(F)[C@@]1(C)C[C@@H]1C  76.5 ± 2.1  7.3 ± 0.6
C=C(F)C(=C)C(C)C >> C=C(F)C(C)=C(C)C  82.0 ± 0.6  0.0 ± 0.6
CN(C)C/C(C=O)=C1\OCS1 >> C=[S+]/C([O-])=C(\C=O)CN(C)C  41.7 ± 0.8  16.0 ± 0.8
CN(C)C/C(C=O)=C1\OCS1 >> C=O.CN(C)CC(=C=S)C=O  44.0 ± 0.8  19.9 ± 0.8
CN(C)C/C(C=O)=C1\OCS1 >> C=S.CN(C)CC(=C=O)C=O  46.0 ± 0.8  15.5 ± 0.8